Lowest calculated barriers found (gas phase, electronic energies; products apart; closed-shell steps only; machine-learned potential)

**C=CC(O)c1ccc(Cl)cc1**
1. C=C[C@]1(O)[C@@H]2C=C(Cl)C=C[C@@H]21; ΔE = +34.2 ± 0.8 kcal/mol, activation energy 74.7 ± 2.1 kcal/mol
2. C=C.O=Cc1ccc(Cl)cc1; ΔE = +12.3 ± 0.8 kcal/mol, activation energy 86.7 ± 0.8 kcal/mol
3. C/C=C(\O)c1ccc(Cl)cc1; ΔE = -8.3 ± 0.8 kcal/mol, activation energy 87.2 ± 0.8 kcal/mol
4. C=C/C(O)=C1/C=CC(Cl)=CC1; ΔE = +22.0 ± 0.8 kcal/mol, activation energy 87.5 ± 0.8 kcal/mol
5. C=CC=O.Clc1ccccc1; ΔE = +12.0 ± 0.8 kcal/mol, activation energy 87.7 ± 0.8 kcal/mol

---

**CC(=O)N/C=C\C(O)N(C)C**
1. CC(=O)/N=C/C=C/N(C)C.O; ΔE = +12.7 ± 0.8 kcal/mol, activation energy 26.5 ± 0.8 kcal/mol
2. C=C(O)N/C=C\C(O)N(C)C; ΔE = +24.9 ± 0.8 kcal/mol, activation energy 67.6 ± 0.8 kcal/mol
3. C.CN(C)C(O)/C=C\N=C=O; ΔE = +20.1 ± 0.8 kcal/mol, activation energy 91.4 ± 0.8 kcal/mol
4. CC(=O)N[C@@H]1C[C@H](O)N(C)C1; ΔE = -16.0 ± 0.8 kcal/mol, activation energy 95.2 ± 0.8 kcal/mol

---

**COc1ccc(/C=C/C(O)OC(C)=O)cc1**
1. CC(=O)O.COc1ccc(/C=C/C=O)cc1; ΔE = +7.2 ± 0.6 kcal/mol, activation energy 77.8 ± 0.7 kcal/mol

---

**O=C/C=C/C(O)Br**
1. Br.O=C/C=C/C=O; ΔE = +10.5 ± 0.5 kcal/mol, activation energy 30.7 ± 0.5 kcal/mol
2. O/C=C\C=C/OBr; ΔE = +41.0 ± 0.5 kcal/mol, activation energy 48.9 ± 2.2 kcal/mol
3. Br.O=CC=C=CO; ΔE = +33.3 ± 0.5 kcal/mol, activation energy 50.5 ± 0.5 kcal/mol
4. O[C@@H](Br)[C@H]1C=CO1; ΔE = +24.3 ± 0.5 kcal/mol, activation energy 52.2 ± 0.5 kcal/mol
5. Br.O=C=C/C=C\O; ΔE = +17.8 ± 0.5 kcal/mol, activation energy 56.6 ± 0.6 kcal/mol
6. O/C=C\C=C(\O)Br; ΔE = +6.1 ± 0.5 kcal/mol, activation energy 68.8 ± 0.5 kcal/mol
7. O/C=C\C=C(/O)Br; ΔE = +5.1 ± 0.5 kcal/mol, activation energy 69.5 ± 0.5 kcal/mol
8. O=CC[C@@H]1O[C@@H]1Br; ΔE = +15.7 ± 0.5 kcal/mol, activation energy 70.0 ± 0.5 kcal/mol

---

**NCC(O)/C=C\CC(=O)O**
1. C/C=C\C(O)CN.O=C=O; ΔE = -4.8 ± 0.7 kcal/mol, activation energy 74.8 ± 0.7 kcal/mol
2. N/C=C/C=C\CC(=O)O.O; ΔE = +5.8 ± 0.7 kcal/mol, activation energy 75.7 ± 0.7 kcal/mol
3. NCC=C=CCC(=O)O.O; ΔE = +26.6 ± 0.7 kcal/mol, activation energy 85.2 ± 0.7 kcal/mol
4. C/C=C\C(CN)OC(=O)O; ΔE = -3.0 ± 0.7 kcal/mol, activation energy 88.7 ± 0.7 kcal/mol
5. CN.O=C/C=C\CC(=O)O; ΔE = +17.3 ± 0.7 kcal/mol, activation energy 97.5 ± 0.7 kcal/mol

---

**N#Cc1ccc(/C=C/C(O)CCO)cc1**
1. CCO.N#Cc1ccc(/C=C/C=O)cc1; ΔE = +13.3 ± 1.1 kcal/mol, activation energy 92.4 ± 1.1 kcal/mol
2. C=O.CC(O)/C=C/c1ccc(C#N)cc1; ΔE = +20.1 ± 1.1 kcal/mol, activation energy 97.0 ± 1.1 kcal/mol

---

**CC(=O)N/C=C\CO**
1. C=C/C=N/C(C)=O.O; ΔE = +17.5 ± 0.6 kcal/mol, activation energy 43.2 ± 0.6 kcal/mol
2. CC(=O)/N=C/CCO; ΔE = +6.2 ± 0.6 kcal/mol, activation energy 64.7 ± 0.6 kcal/mol
3. C=CNC(C)=O.C=O; ΔE = +21.2 ± 0.6 kcal/mol, activation energy 72.6 ± 0.6 kcal/mol
4. C.O=C=N/C=C\CO; ΔE = +18.7 ± 0.6 kcal/mol, activation energy 88.3 ± 0.6 kcal/mol

---

**OC(Br)/C=C/c1ccncc1**
1. Br.O=C/C=C/c1ccncc1; ΔE = +9.2 ± 0.8 kcal/mol, activation energy 23.7 ± 0.8 kcal/mol
2. O/C=C\C=C1\C=CN=CC1Br; ΔE = +24.1 ± 0.8 kcal/mol, activation energy 44.0 ± 2.1 kcal/mol
3. O[C@@H](Br)[C@H]1C=C2C=CN=C[C@@H]21; ΔE = +43.0 ± 0.8 kcal/mol, activation energy 60.4 ± 0.8 kcal/mol

---

**CP(C)C(O)/C=C\CO**
1. C=PC.O/C=C\CCO; ΔE = +22.9 ± 0.6 kcal/mol, activation energy 44.1 ± 0.6 kcal/mol
2. CP(C)/C=C/C=C/O.O; ΔE = +1.4 ± 0.6 kcal/mol, activation energy 64.5 ± 0.6 kcal/mol
3. CP(C)/C=C/C=C\O.O; ΔE = +1.7 ± 0.6 kcal/mol, activation energy 69.0 ± 0.6 kcal/mol
4. CP(C)[C@@H](O)C[C@@H]1CO1; ΔE = +8.2 ± 0.6 kcal/mol, activation energy 74.0 ± 0.7 kcal/mol
5. CP(C)[C@@H](O)C[C@H]1CO1; ΔE = +8.8 ± 0.6 kcal/mol, activation energy 74.2 ± 0.7 kcal/mol

---

**Cc1ccc(C(O)/C=C\S(C)=O)cc1**
1. Cc1ccc(C(O)/C=[C-]\[S+](C)O)cc1; ΔE = +36.0 ± 1.0 kcal/mol, activation energy 47.3 ± 1.0 kcal/mol
2. Cc1ccc([C-](O)/C=C/[S+](C)O)cc1; ΔE = +14.8 ± 1.0 kcal/mol, activation energy 52.5 ± 1.0 kcal/mol

---

**O=C(O)CC(O)/C=C\O**
1. O.O=C/C=C/CC(=O)O; ΔE = +8.8 ± 0.4 kcal/mol, activation energy 32.0 ± 0.4 kcal/mol
2. C=C(O)O.O=C/C=C\O; ΔE = +43.2 ± 0.4 kcal/mol, activation energy 48.8 ± 0.4 kcal/mol
3. O.O=C(O)/C=C/C=C\O; ΔE = +12.3 ± 0.4 kcal/mol, activation energy 63.9 ± 0.4 kcal/mol
4. O/C=C\C(O)C=C(O)O; ΔE = +28.2 ± 0.4 kcal/mol, activation energy 77.5 ± 0.4 kcal/mol
5. O.O=C(O)CC=C=CO; ΔE = +34.1 ± 0.4 kcal/mol, activation energy 84.7 ± 0.4 kcal/mol
6. O.O=C=CC(O)/C=C\O; ΔE = +40.8 ± 0.4 kcal/mol, activation energy 86.8 ± 0.4 kcal/mol

---

**C=CC(O)/C=C\Cc1ccccc1**
1. OC1(/C=C\Cc2ccccc2)CC1; ΔE = +4.8 ± 0.5 kcal/mol, activation energy 68.0 ± 2.1 kcal/mol